Isomers by computed energy, kcal/mol (gas phase, electronic energies; best shapes found; ±0.5 kcal/mol)

CC(=O)S/C(C)=C(/C)Br < CC(=O)C(C)(Br)C(C)=S < CC(=S)O/C(C)=C(/C)Br
0.0, 2.5, 11.0

CPCC(C)(F)Cl < CP[C@H](Cl)[C@@H](C)F < CPCC(F)CCl
0.0, 4.6, 4.8

C=N/N=C/COCC < CCO/C=C\N=N\C < C=NN/C=C/OCC < CCOCC1CN=N1
0.0, 2.0, 4.5, 9.2

C=CC(=C=CC(C)=O)CC < C=C(O)/C=C1\CC=C1CC < C=CC(=C=CC(=C)O)CC
0.0, 6.6, 10.3

C[C@@H](B(O)S)[C@H](C)N < C[C@H](N)[C@@](C)(S)BO < C[C@@H](S)[C@@H](N)CBO
0.0, 24.2, 25.5

CCC1=CSCS1 < CCC(=S)C1CS1 < CCC1C=[S+][CH-]S1 < CCC1[C]SCS1
0.0, 12.7, 33.8, 40.0